Isomers, calculated energies in kcal/mol (gas phase, no zero-point energy; best shapes found; ±0.6 kcal/mol)

| isomer | energy |
|---|---|
| CBC(C)(F)C(N)=O | 0.0 |
| CBO[C@H]1N[C@]1(C)F | 5.2 |
| CBON/C=C(\C)F | 33.0 |
| CBNO/C=C(/C)F | 41.5 |
| CB[C@@](C)(F)[C@@H]1NO1 | 72.2 |

---

| isomer | energy |
|---|---|
| NC(N)(S)CCCCl | 0.0 |
| NC(N)(CS)CCCl | 0.6 |
| NC([NH3+])([S-])CCCCl | 16.4 |

---

| isomer | energy |
|---|---|
| COCN=C=C=C([SiH3])[SiH3] | 0.0 |
| CN=C=C1[SiH2]C1([SiH3])OC | 3.8 |
| C=NC#CC([SiH3])([SiH3])OC | 8.5 |
| C=N[C][C@@H]1[SiH2][C@]1([SiH3])OC | 24.9 |

---

| isomer | energy |
|---|---|
| O=C(O)CNCF | 0.0 |
| OC(O)=CNCF | 27.0 |
| OC1(O)CN1CF | 39.2 |

---

| isomer | energy |
|---|---|
| Cl[C@@H]1C=NN2C=N[C@@H]1C2 | 0.0 |
| C=N[C@@H]1C=NN=C[C@H]1Cl | 6.9 |
| Cl[C@@]12C=NN3C[C@@H]1N2C3 | 7.4 |
| C=N[C@@H]1C=NN=C[C@@H]1Cl | 9.6 |
| C=NC1CN=NC=C1Cl | 13.1 |
| C=N[C@@]12CN1N=C[C@H]2Cl | 18.6 |
| C=N/C=C(Cl)/C=N\N=C | 21.2 |

---

| isomer | energy |
|---|---|
| C#CCc1cc[nH]c(=O)c1 | 0.0 |
| C#CCc1ccnc(O)c1 | 0.2 |
| C#C/C=C1/C=CN=C(O)C1 | 18.1 |
| C#CCC1=CC=NC(=O)C1 | 22.5 |
| OC1=N[C@H]2[C@@H]3[C@H]2[C@@]24C[C@@]32[C@@H]14 | 57.9 |

---

| isomer | energy |
|---|---|
| C[C@@H](O)[C@@H]1N=CCS1 | 0.0 |
| C[C@H]1O[C@@H]2CS[C@H]1N2 | 2.2 |
| C/C(O)=C/N=C\CS | 13.3 |
| CC(O)/C=N/C=C\S | 17.3 |
| CC(O)/C=N/CC=S | 23.7 |
| CC(O)/C=N\CC=S | 29.5 |

---

| isomer | energy |
|---|---|
| O=C(O)CNCCl | 0.0 |
| O=C(O)CCNCl | 20.7 |
| OC(O)=CNCCl | 26.9 |
| OC1(O)CN1CCl | 39.2 |

---

| isomer | energy |
|---|---|
| COP12=NC1(C)C2 | 0.0 |
| C=C1CP(OC)N1 | 0.9 |
| COP1CC(=N)C1 | 7.4 |
| COP1CC[C]N1 | 20.1 |

---

| isomer | energy |
|---|---|
| OB(O)/C=C/C(F)F | 0.0 |
| OB(O)C(F)/C=C\F | 11.5 |
| OB(O)C1[C@@H](F)[C@@H]1F | 16.2 |
| OB1OC1CC(F)F | 31.0 |